Calculated relative energies of isomers, kJ/mol (gas phase, electronic energies; best shapes found; machine-learned potential, ±3 kJ/mol)

isomer,energy
CB/C=C1/SC1=C=O,0
BCOC#CSC#C,266
C#CS[C]C1BCO1,329

isomer,energy
PC(S)C(=C=S)CNC=S,0
PC(S)C(=C=S)NCC=S,71
P[C@@H]1S/C1=C/SS[C@H]1CN1,93
P[C@H](S)C#CSS[C@H]1CN1,148
[CH2-]/[NH+]=C\SSC#CC(P)S,195
C(#CC1[PH3]S1)SSC1CN1,268

isomer,energy
CC1=COC(C(C)C)C1=O,0
Cc1coc(C(C)C)c1O,29
C/C(C=O)=C1\OC1C(C)C,147

isomer,energy
CC(Br)C/C=N\C(=O)O,0
C[C@H](Br)[C@H]1CN=C(O)O1,14
CC(Br)/C=C/N=C(O)O,47

isomer,energy
NC1=C(CBr)/C(=C/Cl)C1,0
C#C/C(CBr)=C(/N)CCl,27
CC(=N)C(=C=CCl)CBr,32
C/C(N)=C(\C#CCl)CBr,46
C=C(N)C(=C=CCl)CBr,50

isomer,energy
O=C1C=NC(O)C1,0
NC1OC=CC1=O,5
N=CC(=O)/C=C\O,19
N=C/C(O)=C\C=O,33
N=CC(=O)CC=O,41
N=C=C(O)CC=O,136

isomer,energy
CCC1(S)C=C(C)B(C)S1,0
CCC1=[S+][BH-](CS)C(C)=C1,95
CCC1(S)C=C(C)BCS1,152
CCC1([S-])C=C(C)BC[SH+]1,296

isomer,energy
C[C@H](O)C[C@@H]1SCOC1=O,0
O[C@@H]1C[C@@H]2SCO[C@]2(O)C1,21
O=C1C[C@H](O)C[C@@H]1SCO,36
CC(SCO)C(=O)CC=O,59
OCSC1=C(O)CC(O)C1,64
CC(=O)C(CC=O)SCO,67

isomer,energy
OC(Cl)N1CCSC1,0
C=CN(CS)C(O)Cl,65
OCCSC/N=C/Cl,67
OC(Cl)[NH+]1C[CH-]SC1,318

isomer,energy
CC1=CC(CS)=NCC1C,0
C=C1C=C(CS)NCC1C,6
C=C1C[C@]2(CS2)NC[C@H]1C,26
C[C@]12C=C(CS)NC[C@H]1C2,59